Isomers, calculated energies in kcal/mol (gas phase, electronic energies; best shapes found)

CC1=C(O)C(=O)CC(N)C1 < CC1=C(O)C(O)=CC(N)C1 < C[C@]12C[C@H](CC(=O)[C@@H]1O)N2 < CC(=O)/C(O)=C(/C)CC=N < CC(C)=C(O)C(=O)CC=N < C=C(O)/C(O)=C(/C)CC=N
0.0, 17.1 ± 0.7, 20.0 ± 0.7, 21.2 ± 0.7, 23.0 ± 0.7, 32.2 ± 0.7

---

CC(F)(N=O)C(=O)C=N < C[N+](=O)/C(F)=C(/[O-])C=N < CC(F)([NH+]=O)C([O-])=C=N
0.0, 2.3 ± 0.7, 32.8 ± 2.1

---

CC1CC/C(=C/C=P)C1 < C[C@H]1CC[C@@]2(CC=P2)C1 < C[C@H]1CC[C@@]2(C=CP2)C1 < CC(C)CCC1=CC=P1
0.0, 4.0 ± 0.6, 5.9 ± 0.6, 40.1 ± 0.6

---

CC(C=N)C(=S)Cl < N/C=C/CC(=S)Cl < N=C/C=C(/S)CCl < N=C[C@H]1C[C@@]1(S)Cl
0.0, 1.1 ± 0.5, 3.8 ± 0.5, 13.9 ± 0.5

---

C[C@H]1C(=O)CC[C@@]1(C)C=O < CC1=C(O)CCC1(C)C=O < CCC(C)(C=O)C(C)=C=O < C[C@]12C(O)=CC[C@@]1(C)[C@H]2O
0.0, 7.6 ± 0.4, 22.8 ± 0.4, 25.9 ± 0.4

---

C[C@H]1CC=C[C@@H]1N < C[C@H]1CC[C@@H]2N[C@H]12 < CCC/C=C\C=N < C=CCC(C)C=N < C=CCC(N)C=C
0.0, 9.4 ± 0.5, 11.2 ± 0.5, 13.4 ± 0.5, 19.0 ± 0.5